Retro-[2+2] cycloaddition, calculated barrier and reaction energy (electronic energies, gas phase; products apart; closed-shell steps only)

barrier, reaction energy in kcal/mol
CC=C=C1CON1 | C=O.CC=C=C=N | 28 ± 2 | -24 ± 1
C=CC1(C)CC(=O)C1 | C=C=O.C=CC(=C)C | 42 ± 1 | 20 ± 1
N[C@H]1C(=O)N2C[C@@H]12 | C1=NC1.NC=C=O | 60 ± 1 | 43 ± 1
C=C1COC1C(=N)P | C=C=C.N=C(P)C=O | 75 ± 2 | 17 ± 1
CN[C@H]1C(=N)C[C@@H]1C | C/C=C/NC.C=C=N | 63 ± 1 | 27 ± 1
C[C@]1(N)C(=O)N[C@H]1F | C/C(N)=C/F.N=C=O | 58 ± 1 | 12 ± 1
CCC1(C)CSP1S | C=S.CC/C(C)=P\S | 64 ± 2 | 45 ± 1
CC[C@H]1O[C@@H]([SiH3])S1 | CCC=S.O=C[SiH3] | 38 ± 1 | 14 ± 1
CC(=O)[C@]1(O)S[C@@H](Cl)C1=O | CC(=O)C(O)=S.O=C=CCl | 45 ± 1 | 24 ± 1
C/N=C1\C(=O)OC1Cl | CN=C=CCl.O=C=O | 53 ± 1 | -6 ± 1